[R][SiH2]Cl with aniline (addition): calculated barriers for 6 substituents R (gas phase, no zero-point energy; relative to separate molecules; lowest routes found; machine-learned potential, ±4 kJ/mol)

R = mercapto: Nc1ccccc1.S[SiH2]Cl → NC1=C[C@@H]([Si@H](S)Cl)C=CC1

| R | barrier (kJ/mol) | reaction energy (kJ/mol) |
|---|---|---|
| trifluoromethyl | 165 | -5 |
| mercapto | 172 | -7 |
| acetyl | 177 | -3 |
| carboxymethyl | 184 | -6 |
| oxiranyl | 186 | -1 |
| H | 188 | 2 |